Loss of hydrogen chloride, calculated (electronic energies, gas phase; reactants and products apart; closed-shell steps only; from a machine-learned potential, ±0.02 eV)

(reaction energy; eV)
- CO/C(C)=C(\N)Cl → COC(C)=C=N.Cl: 1.18
- O=C[C@H](O)[C@@H](O)CCl → C=C(O)C(O)C=O.Cl: 0.72
- CC(N)(Cl)C1=CN1 → C/C(N)=C1C=N/1.Cl: 0.00
- OCPCC(O)(O)Cl → Cl.O=C(O)CPCO: -0.28
- O=COB1CCC1CCl → C=C1CCB1OC=O.Cl: 0.80
- C1=C2CCNN2N1.NC(=S)Cl → C1=C2CCNN2N1.Cl.N=C=S: 0.35
- C=C(O)/N=C\Cl → Cl.[C-]#[N+]C(=C)O: 0.88